Easiest reactions found, calculated (electronic energies, gas phase; products apart, ions in contact; from a machine-learned potential)

{"reactant": "F[C@]1(Br)N2C[Si@H]21", "reactions_kj_mol": [{"product": "FC1=NC[SiH]1Br", "barrier": 110, "reaction_energy": -243, "error": 2}, {"product": "FC1(Br)[NH+]2C[Si-]21", "barrier": 115, "reaction_energy": -28, "error": 2, "type": "[1,2] hydrogen shift"}, {"product": "F[SiH]1CN=C1Br", "barrier": 148, "reaction_energy": -294, "error": 2}]}

{"reactant": "N#CN1CC1N", "reactions_kj_mol": [{"product": "N=C=NCC=N", "barrier": 89, "reaction_energy": -34, "error": 2}, {"product": "N#CNCC=N", "barrier": 109, "reaction_energy": -61, "error": 2}, {"product": "N#C/N=C\\CN", "barrier": 143, "reaction_energy": -49, "error": 2}]}

{"reactant": "CC=C=C/C(C)=C(/C)N", "reactions_kj_mol": [{"product": "C/C=C/C=C(/C)C(C)=N", "barrier": 93, "reaction_energy": -69, "error": 3, "type": "[1,5] hydrogen shift"}, {"product": "C/C=C\\C=C(\\C)C(C)=N", "barrier": 94, "reaction_energy": -64, "error": 3, "type": "[1,5] hydrogen shift"}, {"product": "C=CC1=C[C@]1(C)[C@H](C)N", "barrier": 285, "reaction_energy": 101, "error": 3}, {"product": "C=C/C=C/C(C)=C(/C)N", "barrier": 295, "reaction_energy": -61, "error": 3, "type": "[1,3] hydrogen shift"}]}

{"reactant": "C[C@H]1C[C@@H](S)OC1(C)C", "reactions_kj_mol": [{"product": "CC(CC=S)C(C)(C)O", "barrier": 153, "reaction_energy": 51, "error": 3}, {"product": "CC1C=COC1(C)C.S", "barrier": 243, "reaction_energy": 83, "error": 3, "type": "loss of hydrogen sulfide"}, {"product": "C=C(C)[C@@H](C)C[C@H](O)S", "barrier": 271, "reaction_energy": 58, "error": 3}, {"product": "CC(C)C(C)(C)OC=S", "barrier": 319, "reaction_energy": 41, "error": 3}, {"product": "CC(C)=C(C)CC(O)S", "barrier": 353, "reaction_energy": 55, "error": 3}]}

{"reactant": "C=NC(=C)C(=C)NCC", "reactions_kj_mol": [{"product": "C=C1[N-]CC/C1=[NH+]/CC", "barrier": 157, "reaction_energy": 94, "error": 9, "type": "ring closure (ring of 5)"}, {"product": "C=NC1=C(NCC)CC1", "barrier": 180, "reaction_energy": 12, "error": 3, "type": "ring closure (ring of 4)"}, {"product": "C=C([N-]C)C(=C)/[NH+]=C/C", "barrier": 222, "reaction_energy": 219, "error": 9, "type": "[1,6] hydrogen shift"}, {"product": "C=C1NCN(CC)C1=C", "barrier": 223, "reaction_energy": -49, "error": 3}, {"product": "C=C.C=NC(=C)C(C)=N", "barrier": 232, "reaction_energy": 71, "error": 3, "type": "loss of ethylene"}, {"product": "C=NC(=C)/C(C)=N\\CC", "barrier": 266, "reaction_energy": -5, "error": 3, "type": "[1,3] hydrogen shift"}]}

{"reactant": "ONCS/N=C(\\Br)OF", "reactions_kj_mol": [{"product": "O=C(Br)/N=[S+]/CNO.[F-]", "barrier": 19, "reaction_energy": 15, "error": 9, "type": "dissociation"}, {"product": "O=C(Br)/N=[S+]\\CNO.[F-]", "barrier": 98, "reaction_energy": 12, "error": 9, "type": "dissociation"}]}